Calculated reactions, lowest barriers found (electronic energies, gas phase; reactants and products apart; closed-shell steps only; from a machine-learned potential)

product, barrier, reaction energy (kcal/mol)

From C=CO[SiH2]C.CN/C=C(\C)S
CN[C@H](C(C)=S)[C@H](C)O[SiH2]C	20.2 ± 0.8	-23.4 ± 0.8  (addition)
C/N=C/C(C)(S)CCO[SiH2]C	35.3 ± 0.8	-25.6 ± 0.8  (addition)
C=CO[SiH](C)[NH+](C)[CH-]C(C)S	43.8 ± 0.8	23.7 ± 0.8  (addition)
C[SiH2]OC(C)N(C)/C=C(\C)S	49.3 ± 0.8	-21.2 ± 0.8  (addition)

From O=C=C=C=C1CPC1
O=C1C=C1C12CP1C2	44.5 ± 0.6	-0.9 ± 0.6
O=CC#CC1=CPC1	55.7 ± 0.6	-5.3 ± 0.6  ([1,5] hydrogen shift)
O=C=C=CC12CP1C2	63.9 ± 2.1	-10.0 ± 0.6
O=C1C=C1C1=CPC1	67.2 ± 0.6	1.7 ± 0.6

From C#CC(C)(C)C.CC(=N)OCO
CC(=N)OCO/C=C/C(C)(C)C	63.0 ± 0.8	-23.2 ± 0.8  (addition)
C=C(/N=C(/C)OCO)C(C)(C)C	68.9 ± 0.9	-25.2 ± 0.8  (addition)

From C[C@H](/C(=C\Cl)ON)[C@](C)(O)S
C/C=C(/CCl)ON.CC(O)=S	36.4 ± 0.8	5.5 ± 0.8
C/C=C(/CCl)ON.CC(=O)S	39.0 ± 0.8	3.6 ± 0.8
CC(=S)C(C)/C(=C\Cl)ON.O	40.3 ± 0.8	11.5 ± 0.8  (loss of water)
C[C@H]1[C@](C)(O)S[C@]1(CCl)ON	44.9 ± 0.8	-9.3 ± 0.8
CC(=O)C(C)/C(=C\Cl)ON.S	47.9 ± 0.8	6.6 ± 0.8  (loss of hydrogen sulfide)
C/C=C(\CCl)ON.CC(=O)S	47.9 ± 0.8	4.7 ± 0.8
C/C=C(\CCl)ON.C=C(O)S	66.3 ± 0.8	23.9 ± 0.8
C/C(S)=C(C)/C(=C\Cl)ON.O	71.3 ± 0.8	12.8 ± 0.8  (loss of water)
C[C@H]([C@@H]1ON[C@H]1Cl)[C@](C)(O)S	81.4 ± 2.1	3.1 ± 0.8

From C=CC1=NCCSC1CC
C=C/C(=C\CC)N=C.C=S	51.4 ± 0.7	46.4 ± 0.7  (retro-[4+2] cycloaddition)
C=C/C(=C/CC)N=C.C=S	56.6 ± 0.7	46.0 ± 0.7  (retro-[4+2] cycloaddition)
C=C=C1NCCSC1CC	64.7 ± 0.7	16.6 ± 0.7  ([1,3] hydrogen shift)
C=C/N=C(/C=C)C(S)CC	78.6 ± 2.1	16.9 ± 0.7

From FC1C=CSC1.PCC1NN1
F[C@H]1CSC[C@@H]1PCC1NN1	52.1 ± 0.8	-22.9 ± 0.8  (addition)

From C[C@H](CO)[C@@H](F)CF
CC(/C=C/F)CO.F	66.0 ± 0.6	14.1 ± 0.6  (loss of hydrogen fluoride)
C=C(C)C(F)CF.O	71.9 ± 0.6	11.4 ± 0.6  (loss of water)
C=O.CCC(F)CF	95.5 ± 0.6	19.1 ± 0.6  (loss of formaldehyde)

From CC(=O)C1=CS1.CP1=[BH-]CC[O+]=1
CC(O[B-]1=P(C)=[O+]CC1)C1=CS1	2.4 ± 0.8	-50.2 ± 0.8  (addition)

From CO/C(F)=C\F.COC(O)CBr
CO[C@H](CBr)O[C@@](F)(CF)OC	40.5 ± 0.8	-32.8 ± 0.8  (addition)
CO[C@H](CBr)O[C@](F)(CF)OC	41.0 ± 0.9	-33.2 ± 0.8  (addition)
CO[C@H](CBr)O[C@H](F)[C@H](F)OC	64.0 ± 0.8	-30.9 ± 0.8  (addition)

From C=NC(=S)[C@H](F)[C@@H](N)S
C=NC(=S)[C@H](F)[C@@H]([NH3+])[S-]	30.8 ± 0.6	18.0 ± 0.6  ([1,3] hydrogen shift)

From O=C[C@]1(C(=O)F)ONS[C@H]1Br
O=NSC(Br)/C(=C\O)C(=O)F	34.3 ± 0.8	-4.2 ± 0.8
O=CC(=O)C(Br)SNC(=O)F	49.0 ± 2.1	-45.8 ± 0.8
O=C(F)[C@H]1ONS[C@H]1Br.[C-]#[O+]	72.3 ± 0.8	-3.3 ± 0.8  (loss of carbon monoxide)

From S=NCC1OCNCS1
SN1CC2OCN[CH-][S+]21	38.9 ± 2.1	30.0 ± 2.1
C=NCOC(S)CN=S	46.7 ± 2.1	19.4 ± 2.1
S/N=C/C1OCNCS1	52.1 ± 2.1	-14.6 ± 2.1  ([1,3] hydrogen shift)